C[Si](C)(Cl)Cc1cccs1 with 6 partners: lowest computed barriers found (electronic energies, gas phase; relative to separate molecules; ±0.04 eV)

methyl vinyl ether: CO[C@H]1C[C@@H]2C=C[C@@]1(C[Si](C)(C)Cl)S2, barrier 1.58 eV, ΔE -0.12 eV
dimethylborane: CB(C)C1(C[Si](C)(C)Cl)CC=CS1, barrier 0.76 eV, ΔE -0.57 eV
nitric acid: C[Si](C)(Cl)C[C@H]1SC=C[C@@H]1O[N+](=O)[O-], barrier 1.50 eV, ΔE 0.24 eV
formic acid: C[Si](C)(Cl)CC1(OC=O)CC=CS1, barrier 1.72 eV, ΔE 0.40 eV
hydrogen bromide: C[Si](C)(Cl)CC1(Br)C=CCS1, barrier 0.95 eV, ΔE 0.11 eV
nitrone: CN1C[C@H]2SC(C[Si](C)(C)Cl)=C[C@H]2O1, barrier 0.78 eV, ΔE -0.65 eV